Calculated start, saddle point and product (gas phase, electronic energies; machine-learned potential, ±0.7 kcal/mol)

CS/C(C)=C(\C=N\N)CBr → Br.C=C(/C=N/N)C(=C)SC (loss of hydrogen bromide)

Reactant (Å):
C -0.4 -3.1 0.6
S 0.7 -1.9 -0.2
C 0.4 -0.5 0.7
C 0.5 -0.5 2.2
C 0.3 0.7 -0.0
C 0.1 0.8 -1.5
N 0.0 1.9 -2.0
N -0.1 1.9 -3.4
C 0.2 2.0 0.7
Br -1.6 2.5 1.3
H -1.4 -2.7 0.6
H -0.1 -3.4 1.6
H -0.4 -4.0 -0.1
H 1.6 -0.5 2.5
H 0.1 -1.5 2.5
H -0.0 0.3 2.6
H -0.0 -0.2 -2.0
H -0.6 1.1 -3.8
H -0.5 2.8 -3.7
H 0.8 2.0 1.6
H 0.5 2.8 0.1

Transition state (Å), 35.4 kcal/mol above it:
C -0.5 -3.1 0.9
S -0.2 -1.8 -0.3
C 0.2 -0.4 0.6
C -0.0 -0.4 2.0
C 0.4 0.8 -0.1
C 0.5 0.8 -1.6
N 0.9 1.8 -2.2
N 1.0 1.7 -3.6
C 0.3 2.0 0.6
Br -2.4 1.6 2.1
H -1.4 -2.9 1.4
H 0.3 -3.3 1.5
H -0.7 -4.0 0.3
H 0.7 0.2 2.5
H -0.1 -1.4 2.5
H -1.0 0.2 2.1
H 0.2 -0.1 -2.2
H 0.3 1.1 -4.0
H 0.9 2.7 -4.0
H 0.3 2.0 1.6
H 0.3 2.9 -0.0

Product (Å), at 18.8 kcal/mol:
C -1.3 -2.7 0.7
S -1.0 -1.3 -0.4
C 0.0 -0.3 0.6
C 0.4 -0.5 1.9
C 0.5 1.0 -0.1
C 1.1 0.8 -1.4
N 1.1 1.7 -2.3
N 1.8 1.5 -3.4
C 0.3 2.2 0.4
Br -3.1 0.4 2.8
H -1.9 -2.4 1.6
H -0.4 -3.2 1.0
H -1.9 -3.4 0.1
H 1.0 0.1 2.4
H 0.0 -1.4 2.4
H -1.8 0.3 2.2
H 1.5 -0.2 -1.7
H 1.8 0.5 -3.7
H 1.4 2.1 -4.2
H -0.2 2.3 1.4
H 0.7 3.0 -0.1

Bond lengths, start to saddle to product (Å; atoms in order): C4–H16 1.09, 1.20, 2.32; C9–Br10 1.96, 3.18, 4.47; Br10–H16 3.01, 1.96, 1.43